Easiest reactions found, calculated (gas phase, no zero-point energy; from a machine-learned potential, ±0.7 kcal/mol)

From C=CC1CN[B-]23C[N+]12O3
  C=CC(CNB=O)N=C   reaction energy -63.8 kcal/mol; activation energy 11.3 kcal/mol